Loss of ammonia: 15 computed examples (gas phase, electronic energies; products apart; closed-shell steps only; machine-learned potential, ±0.7 kcal/mol)

reaction energy, barrier in kcal/mol
NCC(N)(O)CCF | N.NCC(=O)CCF | 10.0 | 36.8
CC(C)C(N)(O)CS(C)=O | CC(C)C(=O)CS(C)=O.N | 11.2 | 38.4
NC(O)(CCl)Cc1ccncc1 | N.O=C(CCl)Cc1ccncc1 | 12.2 | 38.9
CSC(N)(O)Cc1ccc(C)cc1 | CSC(=O)Cc1ccc(C)cc1.N | -0.1 | 39.4
N#CCC(N)(O)c1ccccc1 | N.N#CCC(=O)c1ccccc1 | 8.8 | 39.7
CC(N)(O)Cc1ccc(C#N)cc1 | CC(=O)Cc1ccc(C#N)cc1.N | 9.0 | 40.0
CC(C)(C)CC(N)O | CC(C)(C)CC=O.N | 9.2 | 40.6
C#CC(N)(O)CCCO | C#CC(=O)CCCO.N | 7.0 | 41.0
Cc1ccc(CC(N)O)cc1 | Cc1ccc(CC=O)cc1.N | 12.3 | 41.3
NC(O)CC(F)F | N.O=CCC(F)F | 12.9 | 41.4
NC(O)CCCO | N.O=CCCCO | 8.9 | 42.6
CCC(N)(O)CC(F)F | CCC(=O)CC(F)F.N | 7.6 | 42.9
NC(O)(CCCl)c1ccco1 | N.O=C(CCCl)c1ccco1 | 6.1 | 43.5
C=C(C)CC(N)(O)C(C)C | C=C(C)/C=C(\O)C(C)C.N | 14.6 | 66.9
C=C(C)CC(N)(O)C(C)C | C=C(C)CC(O)=C(C)C.N | 17.3 | 78.8